Computed reactions, easiest found (gas phase, electronic energies; reactants and products apart; closed-shell steps only; machine-learned potential)

C[C@H](CN)C[C@](C)(O)P(C)F

| product | reaction energy (kcal/mol) | barrier (kcal/mol) | kind |
|---|---|---|---|
| C=P[C@@](C)(O)C[C@H](C)CN.F | +47.0 ± 0.8 | 69.1 ± 0.8 | loss of hydrogen fluoride |
| C/C(O)=C/C(C)CN.CPF | +22.4 ± 0.8 | 70.1 ± 0.8 |  |
| C/C(=C\C(C)CN)P(C)F.O | +13.4 ± 0.8 | 70.5 ± 0.8 | loss of water |
| C=C(CC(C)CN)P(C)F.O | +15.2 ± 0.8 | 70.8 ± 0.8 | loss of water |
| C.CC(CN)CC(=O)P(C)F | +11.5 ± 0.8 | 88.1 ± 0.8 | loss of methane |
| CC(=O)P(C)F.CC(C)CN | +14.6 ± 0.8 | 89.8 ± 0.8 |  |

FS[C@@]12C[C@@H]1C2

| product | reaction energy (kcal/mol) | barrier (kcal/mol) | kind |
|---|---|---|---|
| C=CC[C]SF | -5.3 ± 0.4 | 29.6 ± 0.4 |  |
| FC1CC(=S)C1 | -33.8 ± 0.4 | 47.9 ± 0.5 |  |

N/C=C/C1=CN1

| product | reaction energy (kcal/mol) | barrier (kcal/mol) | kind |
|---|---|---|---|
| [NH-]C=C=CC=[NH2+] | -3.5 ± 0.4 | 15.2 ± 0.4 | ring opening |
| NC/C=C1C=N\1 | -9.2 ± 0.4 | 80.9 ± 0.5 | [1,5] hydrogen shift |

C1OC2CN1O2

| product | reaction energy (kcal/mol) | barrier (kcal/mol) | kind |
|---|---|---|---|
| C=NCOC=O | -59.4 ± 0.4 | 25.8 ± 2.0 |  |
| ON1C[C]OC1 | +22.0 ± 0.4 | 68.3 ± 0.4 |  |

C=C(NC)[NH+](N)[BH-]1CC1(C)Cl

| product | reaction energy (kcal/mol) | barrier (kcal/mol) | kind |
|---|---|---|---|
| C=C(NC)NBCC(C)(N)Cl | -62.0 ± 0.8 | 41.6 ± 2.1 |  |

C=NC(=C=NC)/C=C/C

| product | reaction energy (kcal/mol) | barrier (kcal/mol) | kind |
|---|---|---|---|
| C=NC1=CC(C)/C1=N/C | -3.3 ± 0.6 | 33.0 ± 0.6 | ring closure (ring of 4) |
| C=N/C(C#N)=C/C(C)C | -34.3 ± 0.6 | 41.7 ± 2.1 | [1,5] shift of a group |
| C=N[C]C(/C=C/C)=N\C | +13.9 ± 0.6 | 57.6 ± 0.6 | [1,6] hydrogen shift |
| C=N/C(=C/CC)C1=NC1 | +6.0 ± 0.6 | 63.9 ± 0.6 |  |

CN(C)[C@](C)(CO)[C@@](C)(N)O

| product | reaction energy (kcal/mol) | barrier (kcal/mol) | kind |
|---|---|---|---|
| CC(=O)C(C)(CO)N(C)C.N | +4.8 ± 0.8 | 37.2 ± 0.8 | loss of ammonia |
| CC(=N)C(C)(CO)N(C)C.O | +6.3 ± 0.8 | 51.4 ± 0.8 | loss of water |
| C=O.C[C@H](N(C)C)[C@@](C)(N)O | +16.4 ± 0.8 | 95.9 ± 0.8 | loss of formaldehyde |

CC1(C#N)NS1.OOC1=NC1

| product | reaction energy (kcal/mol) | barrier (kcal/mol) | kind |
|---|---|---|---|
| C[C@]1(C(=N)[C@]2(OO)C=N2)NS1 | -16.0 ± 0.8 | 39.8 ± 0.8 | addition |
| CC1(C(=N)N2C=C2OO)NS1 | +19.7 ± 0.8 | 41.3 ± 0.8 | addition |
| C[C@]1(/C=N/[C@@]2(OO)C=N2)NS1 | -10.4 ± 0.8 | 46.6 ± 0.8 | addition |

CSC1NO1.[SiH3]C/N=C/Br

| product | reaction energy (kcal/mol) | barrier (kcal/mol) | kind |
|---|---|---|---|
| CSC=O.[SiH3]NC/N=C/Br | -70.4 ± 0.7 | 28.9 ± 0.8 |  |

CC(N)C12CCB[B-]1(CO)[OH+]2

| product | reaction energy (kcal/mol) | barrier (kcal/mol) | kind |
|---|---|---|---|
| CC(N)C12CC[BH-]1[OH+]CB2O | -57.4 ± 0.8 | 26.3 ± 0.8 |  |

C=C1CN[C@]1(C)[C@@H](C)O

| product | reaction energy (kcal/mol) | barrier (kcal/mol) | kind |
|---|---|---|---|
| C#C[C@](C)(NC)[C@@H](C)O | +11.9 ± 0.6 | 69.2 ± 2.1 |  |
| C=C1CN[C@@H](C)[C@]1(C)O | -18.5 ± 0.6 | 79.5 ± 0.6 |  |
| C[C@@H](O)[C@@]1(C)N2C[C@@]21C | +15.6 ± 0.6 | 83.5 ± 0.6 |  |
| C=C1CNC1C.CC=O | +19.4 ± 0.6 | 91.3 ± 0.7 | loss of acetaldehyde |

CC(P)C#N.OC(S)C#CS

| product | reaction energy (kcal/mol) | barrier (kcal/mol) | kind |
|---|---|---|---|
| C[C@H](P)/C=N/C(=C=S)[C@@H](O)S | -16.3 ± 0.8 | 29.5 ± 0.8 | addition |
| CC(P)C(=N)C(S)=C=C(O)S | -14.4 ± 0.8 | 37.1 ± 0.8 | addition |